Computed reactions, easiest found (electronic energies, gas phase; reactants and products apart; closed-shell steps only)

# N#CCC1C(=O)OC([O-])=C1C(F)(F)F
- N#CCC(=O)/C=C(\C(=O)[O-])C(F)(F)F: barrier 158 ± 4 kJ/mol   energy change 63 ± 4 kJ/mol
- [C-]#[N+]CC1C(=O)OC([O-])=C1C(F)(F)F: barrier 266 ± 4 kJ/mol   energy change 96 ± 4 kJ/mol


# C1=CB(N2CCN2)ONC1
- C=N.C=NB1C=CCNO1: barrier 208 ± 9 kJ/mol   energy change -8 ± 3 kJ/mol
- C1=CB([NH+]2C[CH-]N2)ONC1: barrier 362 ± 3 kJ/mol   energy change 341 ± 3 kJ/mol


# CC1(N)C[SiH2]1.O=C1CC2=NB12
- CC(=[NH2+])C[SiH2]C1=NB=C([O-])C1: barrier 17 ± 9 kJ/mol   energy change -195 ± 10 kJ/mol


# C=C1OC1(C)COC
- COCC1(C)CC1=O: barrier 122 ± 8 kJ/mol   energy change -21 ± 1 kJ/mol
- C=C(O)C(=C)COC: barrier 227 ± 1 kJ/mol   energy change -78 ± 1 kJ/mol
- C#CC(C)(O)COC: barrier 324 ± 1 kJ/mol   energy change -6 ± 1 kJ/mol


# C/C=C(/C=C/C)OC(=O)C=O
- C/C=C(/C=C/C)OC=O.[C-]#[O+]: barrier 221 ± 2 kJ/mol   energy change -12 ± 2 kJ/mol
- CC=C=C1OC(=O)[C@@H](O)[C@@H]1C: barrier 221 ± 2 kJ/mol   energy change 3 ± 2 kJ/mol
- C[C@@H]1O[C@@H]2C(=O)OC1=C[C@H]2C: barrier 258 ± 2 kJ/mol   energy change 164 ± 2 kJ/mol


# O=C(O)O.O=CC1OCS1
- O=C(O)O[C@@H](O)[C@@H]1OCS1: barrier 30 ± 3 kJ/mol   energy change -59 ± 3 kJ/mol
- OC(O)(O)O/C=C1\OCS1: barrier 174 ± 3 kJ/mol   energy change 47 ± 3 kJ/mol


# C=NC1(F)CCC1=O
- O=C1CCC(F)=NC1: barrier 214 ± 9 kJ/mol   energy change -123 ± 2 kJ/mol
- C=C=O.C=NC(=C)F: barrier 234 ± 2 kJ/mol   energy change 91 ± 2 kJ/mol
- C=NC1=CCC1=O.F: barrier 234 ± 2 kJ/mol   energy change 58 ± 2 kJ/mol
- C=CC(=O)/C(F)=N\C: barrier 265 ± 9 kJ/mol   energy change -12 ± 2 kJ/mol
- C=NC1(F)CC=C1O: barrier 343 ± 2 kJ/mol   energy change 53 ± 2 kJ/mol


# CCC[C@@H](C)[C@H](Cl)SNO
- CCC[C@@H](C)[C@@H](S)Cl.N=O: barrier 248 ± 3 kJ/mol   energy change 98 ± 3 kJ/mol


# C=C(C)OOOC
- COOCC(C)=O: barrier 42 ± 1 kJ/mol   energy change -253 ± 1 kJ/mol


# N[C@@H]1C2=C[C@@H]21
- NC=C1C=C1: barrier 135 ± 2 kJ/mol   energy change -83 ± 2 kJ/mol


# CC(=O)OC1CC1=O
- C=C(C=O)OC(C)=O: barrier 88 ± 2 kJ/mol   energy change -106 ± 1 kJ/mol
- C=CC(=O)OC(C)=O: barrier 130 ± 1 kJ/mol   energy change -149 ± 1 kJ/mol
- CC(=O)O.O=C1C=C1: barrier 159 ± 1 kJ/mol   energy change 55 ± 1 kJ/mol


# C[C@@H]1N=NS[C@H]1N=S
- CC1C2N=S3N(S2)N13: barrier 77 ± 9 kJ/mol   energy change 36 ± 9 kJ/mol
- CC1=NN2SNC1S2: barrier 164 ± 9 kJ/mol   energy change -5 ± 9 kJ/mol
- C=C/N=N\S/C=N/S: barrier 194 ± 9 kJ/mol   energy change 43 ± 9 kJ/mol